Isomers, calculated energies in kcal/mol (electronic energies, gas phase; best shapes found; ±0.7 kcal/mol)

isomer,energy
CCC(=N)C(C)CC(C)=N,0
CCC1=NN[C@@H](C)C[C@H]1C,5
C=CCC(C)/C(CC)=N\N,27
CCC/C(C)=C(/CC)N=N,33

---

isomer,energy
CC[C@@]1(C)C[C@@H](C)CC1=N,0
C/C=C(/C)C(=N)CC(C)C,15
C/C=C(C)\N=C\CC(C)C,19

---

isomer,energy
C/C=C(\C#N)C(C)OCS,0
CC(OCS)C1=CCC1=N,27
C=CC(=C=N)C(C)OCS,27
C=C[C@@]1([C@H](C)OCS)C=N1,46

---

isomer,energy
C=C1CCN(C)CC1CC,0
C#CCCN(C)CCCC,37
C=C1CC[NH+](C)C[C-]1CC,60

---

isomer,energy
CC1(CS)CC=CO1,0
CC1(CCC=O)CS1,1
CC1(CS)C=CCO1,4
C/C(=C/CC=O)CS,6
C=C(C)C(S)CC=O,6
C/C(=C/C=C/O)CS,9
C/C(=C/S)[C@@H]1C[C@@H]1O,21

---

isomer,energy
C[C@@H]1CC[C@@H](CN)CN1,0
CC[C@H]1CN[C@H](C)NC1,3
CC[C@H]1CN[C@@H](C)NC1,4
C/C=N\CC(CC)CN,18